Calculated relative energies of isomers, kJ/mol (gas phase, electronic energies; best shapes found; ±2 kJ/mol)

| isomer | energy |
|---|---|
| CC(C)C(S)C=O | 0 |
| CC(C)/C(S)=C\O | 29 |
| CC(C)C(=S)CO | 36 |

| isomer | energy |
|---|---|
| S=C1CC[C@@H]2CCC[C@H]12 | 0 |
| SC1=C2CCCC2CC1 | 17 |
| C=C1C(=S)CCC1CC | 50 |
| CCCC1=CCC=C1S | 55 |
| C=C[C@@H]1CC[C@@H](S)C1=C | 94 |

| isomer | energy |
|---|---|
| NC1=C(C=O)CCC1 | 0 |
| N=C1CCC/C1=C/O | 22 |
| NC1=CCC/C1=C/O | 62 |
| C=C(C=O)/C(N)=C\C | 109 |
| CCCC(=C=N)C=O | 118 |

| isomer | energy |
|---|---|
| C/C(ON)=C(/N)C=S | 0 |
| C/C(ON)=C(\N)C=S | 9 |
| C=C(ON)C(=N)CS | 28 |
| C=C(ON)/C(N)=C\S | 46 |

| isomer | energy |
|---|---|
| CC[C@@H]1C[C@@](C)(OC)CC1=O | 0 |
| C=C1O[C@@](C)(OC)C[C@H]1CC | 42 |
| C=C(CC(CC)C(C)=O)OC | 59 |
| C=C(CC(CC)C(=C)O)OC | 102 |

| isomer | energy |
|---|---|
| CN1CC(F)OC1=C=C=S | 0 |
| CN(C#C[C]SF)CC=O | 211 |
| CN1CC(OF)C1=C=C=S | 423 |